Computed reactions and their energies (electronic energies, gas phase; reactants and products apart; closed-shell steps only; from a machine-learned potential, ±0.03 eV)

reactant: CC(C)[C:1](NO)([CH3:2])[N:3]=C=[C:4]=O
product: CC(C)[C:1](NO)=[CH2:2].O=[CH:4]C#[N:3]
bonds: broken C1–N3, C2–H5; formed C4–H5
reaction energy: -0.56 eV

reactant: CC(C)[C:1](N=C=[C:3]=O)(NO)[CH3:2]
product: CC(C)/[C:1](N=C=[C:3]([O-])[CH3:2])=[NH+]/O
bonds: broken C1–C2; formed C2–C3
reaction energy: -0.18 eV

reactant: C(=[CH2:3])[OH:4].CC(=O)NC[CH:1]=[CH2:2]
product: CC(=O)NC[CH:1]([CH3:2])[CH2:3]C=[O:4]
bonds: broken O4–H5; formed C1–C3, C2–H5
reaction energy: -1.57 eV

reactant: CC(=O)N[CH2:1]C=[CH2:2].O[CH:4]=[CH2:3]
product: CC(=O)N/[CH:1]=C\[CH2:2][CH2:3][CH2:4]O
bonds: broken C1–H5; formed C2–C3, H5–C4
reaction energy: -1.04 eV

reactant: C=CC[NH:1]C(C)=O.O[CH:3]=[CH2:2]
product: C=CC[N:1](C(C)=O)[CH:3](O)[CH3:2]
bonds: broken N1–H4; formed N1–C3, H4–C2
reaction energy: -0.93 eV

reactant: CC(=O)NC(=O)[O:1][CH3:2].CP(C)[CH3:3]
product: CC(=O)NC(=O)[OH:1].CP(C)[CH2:3][CH3:2]
bonds: broken O1–C2, C3–H4; formed O1–H4, C2–C3
reaction energy: -0.39 eV